Calculated barriers (gas phase, electronic energies; relative to the pair in contact; closed-shell steps only; from a machine-learned potential)

Reactant: O=CC1CCC1.O=[N+]=O
Product: O=[N+]1O[C@H]2CCC[C@H]2O1
Barrier: 16.0 ± 0.6 kcal/mol

---

Reactant: C#CC=O.[F-]
Product: C#CC([O-])F
Barrier: 3.8 ± 0.3 kcal/mol

Reactant: C#CC=O.[F-]
Product: [CH-]=C(F)C=O
Barrier: 10.0 ± 0.3 kcal/mol

---

Reactant: Fc1ccco1.[OH3+]
Product: FC1=[O+]CC=C1.O
Barrier: 8.4 ± 0.5 kcal/mol

Reactant: Fc1ccco1.[OH3+]
Product: FC1C=CC=[O+]1.O
Barrier: 12.3 ± 0.5 kcal/mol

Reactant: Fc1ccco1.[OH3+]
Product: F.[OH2+]c1ccco1
Barrier: 66.0 ± 0.5 kcal/mol

---

Reactant: FC(F)(F)c1ccco1.[Cl-]
Product: [O-]/C(=C\C=C\Cl)C(F)(F)F
Barrier: 43.1 ± 0.7 kcal/mol

Reactant: FC(F)(F)c1ccco1.[Cl-]
Product: FC(F)(Cl)c1ccco1.[F-]
Barrier: 54.5 ± 0.7 kcal/mol

Reactant: FC(F)(F)c1ccco1.[Cl-]
Product: [O-]/C=C\C=C(\Cl)C(F)(F)F
Barrier: 56.7 ± 0.7 kcal/mol

Reactant: FC(F)(F)c1ccco1.[Cl-]
Product: C#C/C=C(\[O-])C(F)(F)F.Cl
Barrier: 59.5 ± 0.7 kcal/mol

Reactant: FC(F)(F)c1ccco1.[Cl-]
Product: O=CC=C=CC(F)(F)F.[Cl-]
Barrier: 64.6 ± 0.7 kcal/mol

Reactant: FC(F)(F)c1ccco1.[Cl-]
Product: Clc1ccco1.F[C-](F)F
Barrier: 78.9 ± 0.7 kcal/mol

---

Reactant: CP(C)C=O.O=P([O-])(O)O
Product: CC(O)P(C)OP(=O)([O-])O
Barrier: 26.0 ± 0.7 kcal/mol

Reactant: CP(C)C=O.O=P([O-])(O)O
Product: CP(C)C(=O)P([O-])(O)(O)O
Barrier: 41.2 ± 0.7 kcal/mol

Reactant: CP(C)C=O.O=P([O-])(O)O
Product: C=O.CP(C)OP(=O)([O-])O
Barrier: 67.2 ± 0.8 kcal/mol

---

Reactant: C=[N+]([O-])[O-].FC(F)(F)OC1=CCC1
Product: C=[N+]([O-])OC1=CCC1.[O-]C(F)(F)F
Barrier: 27.0 ± 0.9 kcal/mol

Reactant: C=[N+]([O-])[O-].FC(F)(F)OC1=CCC1
Product: C#CCCC[N+](=O)[O-].[O-]C(F)(F)F
Barrier: 42.1 ± 0.9 kcal/mol

Reactant: C=[N+]([O-])[O-].FC(F)(F)OC1=CCC1
Product: C=[N+]([O-])OC1CCC1=O.F[C-](F)F
Barrier: 61.3 ± 0.9 kcal/mol

Reactant: C=[N+]([O-])[O-].FC(F)(F)OC1=CCC1
Product: C=[N+]([O-])OC(F)(F)F.[O-]C1=CCC1
Barrier: 73.2 ± 1.0 kcal/mol

---

Reactant: C[S-].O=Cc1cccs1
Product: CSC1C=C/C(=C/[O-])S1
Barrier: 7.5 ± 0.6 kcal/mol

Reactant: C[S-].O=Cc1cccs1
Product: CSC1C=CS/C1=C\[O-]
Barrier: 11.0 ± 0.7 kcal/mol

Reactant: C[S-].O=Cc1cccs1
Product: CSC=O.[c-]1cccs1
Barrier: 31.9 ± 0.6 kcal/mol

Reactant: C[S-].O=Cc1cccs1
Product: CS/C(C=O)=C\C=C/[S-]
Barrier: 34.9 ± 0.7 kcal/mol

---

Reactant: O=Cc1ccccc1.[F-]
Product: [O-]C(F)c1ccccc1
Barrier: 5.6 ± 0.6 kcal/mol

Reactant: O=Cc1ccccc1.[F-]
Product: [O-]C=C1C=CC(F)C=C1
Barrier: 13.1 ± 0.6 kcal/mol

---

Reactant: C#CCC=O.[Cl-]
Product: C#CC.[C-]#[O+].[Cl-]
Barrier: 54.5 ± 0.4 kcal/mol

Reactant: C#CCC=O.[Cl-]
Product: C#CC([O-])CCl
Barrier: 58.6 ± 0.5 kcal/mol

---

Reactant: O=CC1CC1.[Cl-]
Product: OC=C1CC1.[Cl-]
Barrier: 48.9 ± 0.4 kcal/mol

Reactant: O=CC1CC1.[Cl-]
Product: [O-]/C=C\CCCl
Barrier: 52.4 ± 0.4 kcal/mol

Reactant: O=CC1CC1.[Cl-]
Product: C1CC1.[C-]#[O+].[Cl-]
Barrier: 73.5 ± 0.4 kcal/mol

---

Reactant: CC#[O+].OCCc1ccco1
Product: C=C=O.OCCC1=[O+]CC=C1
Barrier: 18.6 ± 0.5 kcal/mol

Reactant: CC#[O+].OCCc1ccco1
Product: C=C=O.OCCC1=CCC=[O+]1
Barrier: 26.3 ± 0.4 kcal/mol

---

Reactant: CP(C)c1ccco1.O=P([O-])(O)O
Product: COP(=O)(O)O.C[P-]c1ccco1
Barrier: 60.6 ± 0.9 kcal/mol